Isomers by computed energy, kJ/mol (electronic energies, gas phase; best shapes found)

isomer,energy
CCO[SiH2]CC(N)=C=O,0
CCOC([SiH3])C(N)=C=O,167 ± 3
CCO[C@H]1[SiH2][C@]1(N)C=O,186 ± 3

---

isomer,energy
CCC(=O)/C(NC)=C(/C)N,0
CCC(O)/C(=N/C)C(C)=N,53 ± 3
C=N/C(=C(/C)N)C(O)CC,66 ± 3

---

isomer,energy
C=C1COCC(=O)C1(C)F,0
C=C(C=O)OC(=C)C(C)F,60 ± 3
C=C1COC/C(=C(/C)F)O1,74 ± 3
C=C(F)[C@]12COC[C@@]1(C)O2,75 ± 3

---

isomer,energy
CC(Br)C=C=N,0
N=C=CCCBr,9 ± 2
C[C@H](Br)[C@@H]1C=N1,72 ± 2

---

isomer,energy
CCC(C)(C)C(C)=O,0
C=C(O)C(C)(C)CC,46 ± 1
C=C(CC)C(C)(C)O,57 ± 1
CC[C@]1(C)C[C@@]1(C)O,91 ± 1

---

isomer,energy
OCC(=S)CC(O)Cl,0
O/C=C(/S)CC(O)Cl,6 ± 2
OC/C(S)=C/C(O)Cl,25 ± 2
OC[C@]1(S)C[C@@H](Cl)O1,51 ± 2